Easiest reactions found, calculated (gas phase, electronic energies; closed-shell steps only)

Start: Cc1cccc([SiH3])c1
1. [SiH3]C1=C[C@H]2C[C@H]2C=C1; barrier 87.7 ± 2.1 kcal/mol, energy change 37.1 ± 0.6 kcal/mol
2. CC1=CC=C[C@H]2[SiH2][C@@H]12; barrier 94.7 ± 0.6 kcal/mol, energy change 38.0 ± 0.6 kcal/mol
3. CC1=C[C@H]2[SiH2][C@H]2C=C1; barrier 95.9 ± 0.6 kcal/mol, energy change 39.4 ± 0.6 kcal/mol
4. CC1=CCC=C2[SiH2]C12; barrier 104.0 ± 0.6 kcal/mol, energy change 54.0 ± 0.6 kcal/mol
5. C[C@H]1C=C[C@@H]2[SiH2]C2=C1; barrier 104.1 ± 0.6 kcal/mol, energy change 56.3 ± 0.6 kcal/mol
6. CC1=C=C([SiH3])C=CC1; barrier 108.5 ± 0.6 kcal/mol, energy change 73.3 ± 0.6 kcal/mol  ([1,5] hydrogen shift)